Loss of hydrogen chloride: 8 computed examples (electronic energies, gas phase; products apart; ±0.6 kcal/mol)

barrier, reaction energy in kcal/mol
- CN1CCC(Cl)C1 → CN1C=CCC1.Cl: 54, +15
- C[C@H](C(=O)Cl)[C@H](O)Br → C[C@@H]1C(=O)O[C@@H]1Br.Cl: 39, +14
- COC(C)(Cl)C(C)(O)O → C=C(OC)C(C)(O)O.Cl: 30, +21
- C=C[C@H](F)[C@@](C)(N)Cl → C=CC(F)C(=C)N.Cl: 32, +20
- C[C@](S)(Cl)[C@@H](O)S → CC(=S)C(O)S.Cl: 47, +12
- ClC1C=CCO1 → Cl.c1ccoc1: 31, 0
- C=C(C)C(=O)CCC(=O)Cl → C=C(C)C(=O)CC=C=O.Cl: 53, +31
- CCC(N)(Cl)C(=O)F → CCC(=N)C(=O)F.Cl: 29, +15